Loss of ethylene: 10 computed examples (electronic energies, gas phase; closed-shell steps only; from a machine-learned potential, ±0.6 kcal/mol)

barrier in kcal/mol
C=C=C=C(OC)SCC | C=C.C=C=CC(=S)OC | 44
CCC(C)(O)C(C)=C=C(C)F | C/C(O)=C(C)/C=C(\C)F.C=C | 50
CCC(=O)/N=C\CCl | C=C.O=C=NCCCl | 50
C=C(O)NCC | C=C.CC(=N)O | 51
CCC(=O)/N=C\F | C=C.O=C=NCF | 55
CCN(S)C(=N)CC(=O)[SiH3] | C=C.N/C(CC(=O)[SiH3])=N/S | 57
C=C(F)CC(=C)CCC | C=C.C=C(C)CC(=C)F | 60
CCC(C=N)SCO | C=C.N/C=C/SCO | 68
CCC(=O)B(N)N | C=C.NB(N)C=O | 74
C=CC(O)/N=C(/CN)N(O)Cl | C=C.NC/C(=N/C=O)N(O)Cl | 80